Calculated reaction energies (gas phase, electronic energies; reactants and products apart; closed-shell steps only; from a machine-learned potential)

CSC1(F)C=C([O-])OC1=O
- CSC1=CC(=O)OC1([O-])F: ΔE = -4 ± 1 kcal/mol  ([1,2] shift of a group)
- CSC1([O-])OC(=O)C=C1F: ΔE = 13 ± 1 kcal/mol  ([1,2] shift of a group)

* * *

NC1(O)CNC(=S)CN1
- NCC(=S)NCC(N)=O: ΔE = -12 ± 1 kcal/mol
- NC1(O)CN=C(S)CN1: ΔE = 10 ± 1 kcal/mol  ([1,3] hydrogen shift)
- N=C1CNC(=S)CN1.O: ΔE = 10 ± 1 kcal/mol  (loss of water)
- NC1=NCC(=S)NC1.O: ΔE = 7 ± 1 kcal/mol  (loss of water)
- N.OC1=NCC(=S)NC1: ΔE = 7 ± 1 kcal/mol  (loss of ammonia)
- O[C@]12CN[C@](S)(CN1)N2: ΔE = 19 ± 1 kcal/mol
- N=C(O)CNC(=S)CN: ΔE = 2 ± 1 kcal/mol

* * *

FC1=C(Cl)OC1.O[C@@H]1[C@@H]2O[C@H]12
- F[C@H]1CO[C@]1(Cl)O[C@H]1[C@H]2O[C@H]21: ΔE = -36 ± 1 kcal/mol  (addition)

* * *

CNN[C@H]1CC[C@H]1Br
- CN/N=C/CCCBr: ΔE = -13 ± 1 kcal/mol
- C=N.N[C@H]1CC[C@H]1Br: ΔE = -3 ± 1 kcal/mol

* * *

C#CN1CC1(C)O
- C=C=NCC(C)=O: ΔE = -35 ± 1 kcal/mol
- C=C=NCC(=C)O: ΔE = -25 ± 1 kcal/mol
- C#CNCC(C)=O: ΔE = -22 ± 1 kcal/mol
- C#CN(C)C(C)=O: ΔE = -33 ± 1 kcal/mol

* * *

N#CC(C=S)/C(Cl)=N\CO
- N#C[C@H]1CS[C@@]1(Cl)/N=C\O: ΔE = -17 ± 1 kcal/mol
- N#CC(C[S-])/C(Cl)=N\C=[OH+]: ΔE = 31 ± 2 kcal/mol  ([1,5] hydrogen shift)
- N#CC1CSOCN=C1Cl: ΔE = -4 ± 1 kcal/mol
- N#CC(=C/S)/C(Cl)=N\CO: ΔE = -7 ± 1 kcal/mol  ([1,3] hydrogen shift)
- N#CC1=CSN(CO)C1Cl: ΔE = -13 ± 1 kcal/mol